Calculated reactions (gas phase, no zero-point energy; ±3 kJ/mol)

**CC(C)=C1[C@H](C)O[C@@]1(N)O**

| product | barrier (kJ/mol) | kind |
|---|---|---|
| CC(C)=C(C(N)=O)C(C)O | 109 |  |
| CC(C)=C(C(=N)O)C(C)O | 153 |  |
| CC(C)=C1C(=O)OC1C.N | 164 | loss of ammonia |
| CC(C)=C1C(=N)OC1C.O | 207 | loss of water |
| CC=C=C(C)C.NC(=O)O | 257 | retro-[2+2] cycloaddition |